[3+2] cycloaddition: 10 computed examples (gas phase, no zero-point energy; relative to separate molecules)

(reaction energy; kcal/mol)
C=C(C)COC.C=[O+][O-] | COCC1(C)COOC1 | -64.8 ± 0.4
C#[N+][O-].CC#CCOC | COCc1cnoc1C | -80.7 ± 0.7
C#CCCOC.C#[N+][O-] | COCCc1cnoc1 | -78.6 ± 0.6
COCCC#N.O=[O+][O-] | COCCC1=NOOO1 | -18.7 ± 0.7
C#[N+][O-].COCc1ccccc1 | COCC1=C[C@H]2C=NO[C@H]2C=C1 | -12.1 ± 0.9
C=[N+]=[N-].COCc1ccco1 | COCC1=C[C@H]2N=NC[C@H]2O1 | -22.6 ± 0.8
C#[N+][O-].COCc1ccc(F)cc1 | COC[C@]12C=CC(F)=C[C@H]1ON=C2 | -12.5 ± 0.9
C=[N+]=[N-].COCc1ccco1 | COCC1=C[C@H]2CN=N[C@H]2O1 | -22.5 ± 0.8
C=[N+](C)[O-].COCc1ccccc1 | COC[C@]12C=CC=C[C@H]1CN(C)O2 | +1.1 ± 0.9
CN=[N+]=[N-].COCCC(=O)O | COCCC1(O)ON=NN1C | +15.3 ± 0.8